Computed activation energies (gas phase, no zero-point energy; relative to separate molecules; closed-shell steps only)

Start: C=C1CN1C(F)CN
* CC1=[N+]([C-](F)CN)C1, activation energy 236 ± 2 kJ/mol  ([1,4] hydrogen shift)
* C#CCNC(F)CN, activation energy 354 ± 2 kJ/mol

Start: CC1(F)CP1O.CC1CC(=S)N1
* C[C@@H]1C[C@]([S-])(OP2C[C@]2(C)F)[NH2+]1, activation energy 132 ± 4 kJ/mol  (addition)
* CC1(F)CP1[O-].CC1CC(=S)[NH2+]1, activation energy 146 ± 4 kJ/mol  (hydrogen transfer between molecules)
* C[C@@H]1CC(=S)C[C@@](C)(F)P(O)N1, activation energy 229 ± 4 kJ/mol

Start: NCC#CS.NCOC1CC1
* CC[C]OCN.NCC#CS, activation energy 301 ± 3 kJ/mol

Start: CC(C)(C)[Br+]CCCF
* CC(CF)[Br+]C(C)(C)C, activation energy 128 ± 3 kJ/mol
* CC(C)(C)Br.CC[CH+]F, activation energy 130 ± 3 kJ/mol
* C[Br+]C(C)(C)CCCF, activation energy 398 ± 3 kJ/mol

Start: C#CC(=N)Br.OC1=CSOO1
* N=C(Br)/C=C/C1SOOC1=O, activation energy 70 ± 3 kJ/mol  (addition)

Start: CC[Si](C)(N)S
* CC.C[Si](N)=S, activation energy 205 ± 2 kJ/mol  (loss of ethane)
* C.CC[Si](N)=S, activation energy 209 ± 2 kJ/mol  (loss of methane)
* CC.C[Si](=N)S, activation energy 328 ± 2 kJ/mol  (loss of ethane)

Start: C/C(F)=N/OC1CC1
* C=C(F)NOC1CC1, activation energy 293 ± 2 kJ/mol  ([1,3] hydrogen shift)
* C=CCO/N=C(/C)F, activation energy 295 ± 2 kJ/mol
* C=C=NOC1CC1.F, activation energy 311 ± 2 kJ/mol  (loss of hydrogen fluoride)
* C/C(F)=N/CC1CO1, activation energy 333 ± 9 kJ/mol
* C1=CC1.CC(F)N=O, activation energy 335 ± 3 kJ/mol
* C/C(F)=N/O.C1=CC1, activation energy 368 ± 2 kJ/mol

Start: C/C(OPO)=C(\Cl)C(=O)Br
* CC(=O)/C(Cl)=C(/Br)OPO, activation energy 110 ± 3 kJ/mol  ([1,5] shift of a group)
* CC(=O)/C(Cl)=C(\O)Br.O=P, activation energy 126 ± 3 kJ/mol
* CC(=O)C(Cl)C(=O)Br.O=P, activation energy 128 ± 3 kJ/mol
* CC1=C(Cl)C(O)(Br)OPO1, activation energy 236 ± 3 kJ/mol